Easiest reactions found, calculated (gas phase, electronic energies; reactants and products apart)

Reactions of C/C=N/C1=CCSS1
→ C[C@H]1N=C2SSC[C@@H]21: energy change 11.6 ± 0.6 kcal/mol; barrier 37.8 ± 0.6 kcal/mol
→ C=CC1(/N=C/C)SS1: energy change 15.5 ± 0.6 kcal/mol; barrier 51.3 ± 2.2 kcal/mol
→ C/C=N/C(=S)C1CS1: energy change 9.1 ± 0.6 kcal/mol; barrier 52.0 ± 2.1 kcal/mol
→ C/C=N/C(=S)/C=C\S: energy change 7.5 ± 0.6 kcal/mol; barrier 61.1 ± 2.1 kcal/mol
→ C=CNC1=CCSS1: energy change 5.2 ± 0.6 kcal/mol; barrier 69.1 ± 0.6 kcal/mol

* * *

Reactions of CC1C(N)=C1Cl.F[C@H]1C(=S)[C@@H]1F
→ C[C@@H]1C(=N)[C@@H]1Cl.FC1=C(S)C1F: energy change -9.2 ± 0.8 kcal/mol; barrier 25.4 ± 0.9 kcal/mol
→ C[C@H]1C(Cl)=C1NSC1[C@H](F)[C@H]1F: energy change -27.0 ± 0.8 kcal/mol; barrier 36.1 ± 0.8 kcal/mol